Calculated relative energies of isomers, eV (electronic energies, gas phase; best shapes found; ±0.03 eV)

C1CCN2NCNC2C1 < C=NN1CCCCC1N < C=NNCCCCC=N < [CH]NN1CCCCC1N
0.00, 0.02, 0.77, 1.77